Calculated reactions, lowest barriers found (gas phase, no zero-point energy; products apart)

C/N=C(\C)C(Cl)(CO)C(=O)Cl
→ C=O.CN/C(C)=C(/Cl)C(=O)Cl: Ea = 31.5 ± 0.8 kcal/mol; energy change +16.5 ± 0.8 kcal/mol
→ C/N=C(\C)C1(Cl)COC1=O.Cl: Ea = 44.0 ± 0.8 kcal/mol; energy change +13.3 ± 0.8 kcal/mol
→ C/N=C(C)/C(Cl)=C(/O)Cl.C=O: Ea = 50.5 ± 0.8 kcal/mol; energy change +40.8 ± 0.8 kcal/mol
→ C/N=C(\C)C(Cl)C(=O)Cl.C=O: Ea = 99.6 ± 0.8 kcal/mol; energy change +24.4 ± 0.8 kcal/mol

C=CC1C=CC1
→ C=C/C=C/C=C: Ea = 29.0 ± 0.3 kcal/mol; energy change -16.4 ± 0.2 kcal/mol
→ C=C/C=C\C=C: Ea = 33.6 ± 0.3 kcal/mol; energy change -15.0 ± 0.2 kcal/mol
→ C[C@H]1[C@H]2C=C[C@@H]12: Ea = 64.3 ± 0.2 kcal/mol; energy change +16.3 ± 0.3 kcal/mol
→ C1[C@H]2C[C@H]3[C@@H]1[C@@H]23: Ea = 65.9 ± 0.5 kcal/mol; energy change +11.4 ± 0.2 kcal/mol
→ C1=C[C@H]2CC[C@@H]12: Ea = 71.2 ± 0.4 kcal/mol; energy change +5.2 ± 0.2 kcal/mol
→ C#C.C1=CCC1: Ea = 74.5 ± 0.2 kcal/mol; energy change +39.7 ± 0.3 kcal/mol

C[Si](C)(C)C1C=C(OC(F)(F)F)C1
→ C=C(/C=C\[Si](C)(C)C)OC(F)(F)F: Ea = 32.9 ± 0.9 kcal/mol; energy change -7.6 ± 0.9 kcal/mol
→ C[Si](C)(C)[C@@H]1C[C@H]1[C]OC(F)(F)F: Ea = 58.1 ± 1.0 kcal/mol; energy change +40.6 ± 0.9 kcal/mol
→ C[Si](C)(C)C1(OC(F)(F)F)C=CC1: Ea = 60.9 ± 0.9 kcal/mol; energy change +3.4 ± 0.9 kcal/mol
→ C#COC(F)(F)F.C=C[Si](C)(C)C: Ea = 85.3 ± 2.2 kcal/mol; energy change +48.3 ± 0.9 kcal/mol